Easiest reactions found, calculated (electronic energies, gas phase; relative to separate molecules; products apart, ions in contact; closed-shell steps only; ±0.6 kcal/mol)

Reactant: C=CSC(N)CC
Product: CC=S.CCC=N
Barrier: 35.6 kcal/mol
Reaction energy: 16.8 kcal/mol

Reactant: C=CSC(N)CC
Product: C/C=C/N.CC=S
Barrier: 41.7 kcal/mol
Reaction energy: 19.0 kcal/mol

Reactant: C=CSC(N)CC
Product: C/C=C\N.CC=S
Barrier: 42.4 kcal/mol
Reaction energy: 18.6 kcal/mol

Reactant: C=CSC(N)CC
Product: C=CS.CCC=N
Barrier: 42.5 kcal/mol
Reaction energy: 19.5 kcal/mol

Reactant: C=CSC(N)CC
Product: CC[C@@H]1N[C@@H](C)S1
Barrier: 71.4 kcal/mol
Reaction energy: 1.5 kcal/mol

Reactant: C=CSC(N)CC
Product: C=CSC=N.CC
Barrier: 106.8 kcal/mol
Reaction energy: 18.0 kcal/mol

Reactant: CC(C)/C(=C/P)CCN
Product: C=C(CP)C(C)C.C=N
Barrier: 51.7 kcal/mol
Reaction energy: 22.3 kcal/mol

Reactant: CN(C)C(C)(N)Cl
Product: CC(=[NH2+])N(C)C.[Cl-]
Barrier: 5.1 kcal/mol
Reaction energy: -2.7 kcal/mol

Reactant: CCC(O)=S.CPC(C)Cl
Product: CC[C@@](O)(S)CP[C@H](C)Cl
Barrier: 73.5 kcal/mol
Reaction energy: -6.3 kcal/mol

Reactant: C[SiH2][C@@H](S)[C@@H](S)C#N
Product: C[SiH2]C=S.N=C=CS
Barrier: 53.7 kcal/mol
Reaction energy: 49.2 kcal/mol

Reactant: C[SiH2][C@@H](S)[C@@H](S)C#N
Product: C[SiH2][C@H]1SN[C][C@@H]1S
Barrier: 59.3 kcal/mol
Reaction energy: 38.2 kcal/mol

Reactant: C[SiH2][C@@H](S)[C@@H](S)C#N
Product: C[SiH2][C@@H](S)[C@H]1SC1=N
Barrier: 65.8 kcal/mol
Reaction energy: 16.2 kcal/mol

Reactant: C[SiH2][C@@H](S)[C@@H](S)C#N
Product: C[SiH2]SC(C#N)CS
Barrier: 68.0 kcal/mol
Reaction energy: -15.3 kcal/mol

Reactant: C[SiH2][C@@H](S)[C@@H](S)C#N
Product: C[SiH2]/C=C(\S)C#N.S
Barrier: 70.3 kcal/mol
Reaction energy: 16.6 kcal/mol

Reactant: COC(N)CN.O=N[C@@H]1C2=C[C@H]21
Product: CO[C@H](N)C[NH2+][C@H]1[C-]2[C@@H]1[C@@H]2N=O
Barrier: 23.3 kcal/mol
Reaction energy: 9.3 kcal/mol

Reactant: COC(N)CN.O=N[C@@H]1C2=C[C@H]21
Product: CO[C@@H](CN)[NH2+][C@H]1[C-]2[C@@H]1[C@@H]2N=O
Barrier: 25.9 kcal/mol
Reaction energy: 7.6 kcal/mol